Calculated reactions, lowest barriers found (gas phase, electronic energies; ±0.7 kcal/mol)

From C#CC(C)O/C(C=C)=C/N

| product | barrier (kcal/mol) | reaction energy (kcal/mol) | kind |
|---|---|---|---|
| C=CC(=O)C(N)C=C=CC | 28.8 | -21.1 | [3,3] sigmatropic shift |